Lowest calculated barriers found (gas phase, electronic energies; relative to separate molecules; from a machine-learned potential)

# CC1O/C1=C\N.FC1=CNCN1

| product | reaction energy (kJ/mol) | barrier (kJ/mol) | kind |
|---|---|---|---|
| C[C@@H](/C([O-])=C/N)[C@H]1NC[NH+]=C1F | -74 ± 9 | 88 ± 4 |  |
| C[C@@H]1O[C@@H]1[C@@H](N)[C@H]1NCN=C1F | -205 ± 4 | 89 ± 4 | addition |